Loss of hydrogen sulfide: 6 computed examples (gas phase, electronic energies; products apart; closed-shell steps only)

barrier, reaction energy in kcal/mol
CC/C(O)=C/C(N)S | CCC(=O)/C=C/N.S | 16.9 ± 0.6 | +3.8 ± 0.6
SC1C=CCC=C1 | S.c1ccccc1 | 39.2 ± 0.5 | -14.0 ± 0.5
S[C@@H]1C=C[C@@H](Cl)C=C1 | Clc1ccccc1.S | 41.2 ± 0.6 | -13.7 ± 0.6
CPC(F)(S)C(C)(C)S | C/P=C(/F)C(C)(C)S.S | 63.1 ± 0.6 | +25.4 ± 0.6
C[C@@H](C=S)C[C@H](C)S | C=CCC(C)C=S.S | 71.7 ± 0.6 | +22.2 ± 0.6
SC1CN=C1Cl | ClC1=NC=C1.S | 84.2 ± 2.1 | +55.3 ± 0.4